Isomers by computed energy, eV (electronic energies, gas phase; best shapes found; from a machine-learned potential)

CC/C=C(/C#N)C(C)O  0.00
CCC[C@]1(C#N)O[C@H]1C  0.48 ± 0.03
CC/C=C1/C(=N)OC1C  0.55 ± 0.03
CC/C=C1/[C]NOC1C  2.79 ± 0.03

CC1(CS(C)(=O)=O)C[NH2+]1  0.00
CC1(N)C[O+]=S(C)(=O)C1  0.27 ± 0.03
CC1(CN)CS(C)(=O)=[O+]1  0.92 ± 0.03

O=C(OCc1cccs1)OCC(F)(F)F  0.00
C=C1SC=CC1OC(=O)OCC(F)(F)F  0.82 ± 0.05
C=C=CC(=S)COC(=O)OCC(F)(F)F  1.98 ± 0.05
O=C1OCC2=CC(CC(F)(F)F)[CH-][S+]2O1  1.99 ± 0.05
O=C(OCc1cc[c-][sH+]1)OCC(F)(F)F  3.58 ± 0.05

C[C@H]1C(F)=NC(=N)[C@H]1CO  0.00
N=C1N[C@]2(F)C[C@@H]2[C@@H]1CO  0.69 ± 0.03
NC1=N[C@]2(F)C[C@@H]2[C@@H]1CO  0.71 ± 0.03
N#CN[C@]1(F)C[C@@H]1CCO  1.16 ± 0.03

O=C1CN/C1=C/C=S  0.00
N/C=C(\O)C#CC=S  0.63 ± 0.02
NCC(=O)C#CC=S  0.72 ± 0.02
NCC(O)=C=C=C=S  1.19 ± 0.02
N/C=C(\[O-])C#CC=[SH+]  1.42 ± 0.09
[NH2+]=CC(=O)C=C=C[S-]  1.58 ± 0.09

N/C(CCC=O)=C(\O)N=O  0.00
C=C(N)/C(O)=N/OCC=O  0.33 ± 0.03
C=COC(O)(N=O)C(=C)N  1.57 ± 0.03